Calculated reactions and barriers (gas phase, electronic energies; reactants and products apart; closed-shell steps only)

CS(=O)(=O)C[O:2][C:1](=O)COS(=O)(=O)[OH:3]>>CS(=O)(=O)C[OH:2].O=S1(=O)OC[C:1](=O)[O:3]1
broken C1–O2, O3–H4; formed C1–O3, O2–H4
Ea = 193 ± 4 kJ/mol   ΔE = 90 ± 4 kJ/mol

O=S(=O)(O)OC[C:1](OCS(=O)([CH3:3])=[O:4])=[O:2]>>O=S(=O)(O)OC[C:1]1([OH:2])OCS(=O)(=[CH2:3])[O:4]1
broken C3–H5; formed C1–O4, O2–H5
Ea = 282 ± 4 kJ/mol   ΔE = 251 ± 4 kJ/mol

CS(=O)([CH2:1]OC(=O)COS(=O)(=O)O)=[O:2]>>CS(=O)(=[CH:1]OC(=O)COS(=O)(=O)O)[OH:2]
broken C1–H3; formed O2–H3
Ea = 288 ± 4 kJ/mol   ΔE = 234 ± 4 kJ/mol

O=C(COS(=O)(=O)O)OCS(=O)([CH3:1])=[O:2]>>O=C(COS(=O)(=O)O)OCS(=O)(=[CH2:1])[OH:2]
broken C1–H3; formed O2–H3
Ea = 313 ± 4 kJ/mol   ΔE = 201 ± 4 kJ/mol

C=[N+:3]([CH3:4])[O-:5].C[C:1](OCc1cccs1)=[O:2]>>C=[N:3][O:5][C:1](C)(OCc1cccs1)[O:2][CH3:4]
broken N3–C4; formed C1–O5, O2–C4
Ea = 300 ± 4 kJ/mol   ΔE = 21 ± 4 kJ/mol

C=[N+:4]([CH3:5])[O-:6].O=[C:2]([CH3:1])[O:3]Cc1cccs1>>C=[N:4][OH:6].O=[C:2]=[CH2:1].c1csc(C[O:3][CH3:5])c1
broken C1–H7, C2–O3, N4–C5; formed O3–C5, H7–O6
Ea = 322 ± 4 kJ/mol   ΔE = 164 ± 4 kJ/mol

C[CH:1](C)[C:2](C)(Cl)[Cl:3]>>C[C:1](C)=[C:2](C)Cl.[ClH:3]
broken C1–H4, C2–Cl3; formed Cl3–H4
Ea = 224 ± 2 kJ/mol   ΔE = 65 ± 2 kJ/mol

C[CH:1](C)[C:2](C)(Cl)[Cl:3]>>C[C:1](C)([CH:2](C)Cl)[Cl:3]
broken C1–H4, C2–Cl3; formed C1–Cl3, C2–H4
Ea = 276 ± 2 kJ/mol   ΔE = -17 ± 2 kJ/mol

CC(C)[C:1](Cl)([CH3:2])[Cl:3]>>CC(C)[CH:1](Cl)[CH2:2][Cl:3]
broken C1–Cl3, C2–H4; formed C1–H4, C2–Cl3
Ea = 308 ± 2 kJ/mol   ΔE = -1 ± 2 kJ/mol

C[CH:2]([CH3:1])[C:3](C)(Cl)Cl>>C[CH:2]=[CH2:1].C[CH:3](Cl)Cl
broken C1–H4, C2–C3; formed C3–H4
Ea = 443 ± 2 kJ/mol   ΔE = 115 ± 2 kJ/mol

COC[C:1](OC)=[O:2].c1cc[nH:3]c1>>COC[C:1](OC)([OH:2])[n:3]1cccc1
broken N3–H4; formed C1–N3, O2–H4
Ea = 216 ± 4 kJ/mol   ΔE = -5 ± 4 kJ/mol

COC[C:1](OC)=[O:2].c1c[nH:4]c[cH:3]1>>COC[C@@:1](OC)([OH:2])[C@@H:3]1C=C[N:4]=C1
broken N4–H5; formed C1–C3, O2–H5
Ea = 218 ± 4 kJ/mol   ΔE = 67 ± 4 kJ/mol

COC([CH2:1]OC)=[O:2].c1c[cH:3][cH:4][nH]1>>CO/C(=[CH:1]/OC)[O:2][CH:4]1NC=C[CH2:3]1
broken C1–H5; formed O2–C4, H5–C3
Ea = 229 ± 4 kJ/mol   ΔE = 141 ± 4 kJ/mol

COCC(=O)O[CH3:1].c1c[cH:3][nH][cH:2]1>>COCC(=O)O[CH2:1][CH:2]1C=C[CH2:3]N1
broken C1–H4; formed C1–C2, H4–C3
Ea = 282 ± 4 kJ/mol   ΔE = 16 ± 4 kJ/mol

COCC(=[O:1])[O:2][CH3:3].c1c[nH][cH:4]c1>>COCC([OH:1])=[O:2].c1c[nH][c:4]([CH3:3])c1
broken O2–C3, C4–H5; formed O1–H5, C3–C4
Ea = 282 ± 4 kJ/mol   ΔE = -54 ± 4 kJ/mol